Isomers, calculated energies in kcal/mol (gas phase, no zero-point energy; best shapes found; ±0.6 kcal/mol)

CC(C)(C=N)CC=N  0
CC1(C)CC=NNC1  2
CC(C)(C)/C=C\N=N  24
C=CNNC=C(C)C  29
C=CNNCC(=C)C  33